Easiest reactions found, calculated (electronic energies, gas phase; relative to the pair in contact; products in contact; from a machine-learned potential)

Start: CC#[O+].NC=C=O

| product | barrier (kcal/mol) | reaction energy (kcal/mol) | kind |
|---|---|---|---|
| CC1(O)NC=C=[O+]1 | 53 ± 1 | +19 ± 1 |  |

Start: CCC=C=O.O=N[O-]

| product | barrier (kcal/mol) | reaction energy (kcal/mol) | kind |
|---|---|---|---|
| CC/C=C(\[O-])ON=O | 5 ± 1 | -3 ± 1 | addition |
| CC(C=C=O)N([O-])O | 60 ± 1 | +26 ± 1 | addition |
| C.C=C=C=O.O=N[O-] | 77 ± 1 | +34 ± 1 | loss of methane |

Start: C#C[C-]=C=C.CO

| product | barrier (kcal/mol) | reaction energy (kcal/mol) | kind |
|---|---|---|---|
| [CH-]=C(C=C=C)OC | 25 ± 1 | +7 ± 1 | addition |

Start: O=C=CCCl.[BH4-]

| product | barrier (kcal/mol) | reaction energy (kcal/mol) | kind |
|---|---|---|---|
| B.CC=C=O.[Cl-] | 18 ± 1 | -12 ± 1 | loss of chloride |
| BO/[C-]=C\CCl.[H][H] | 66 ± 2 | +14 ± 1 |  |

Start: CN(C)/C=C/c1ccc(F)cc1.C[O-]

| product | barrier (kcal/mol) | reaction energy (kcal/mol) | kind |
|---|---|---|---|
| CN(C)/[C-]=C/c1ccc(F)cc1.CO | 10 ± 1 | +9 ± 1 | hydrogen transfer between molecules |
| COC1C=C(F)[CH-]C=C1/C=C/N(C)C | 21 ± 1 | +14 ± 1 | addition |

Start: CC(C)C=C=O.[Cl-]

| product | barrier (kcal/mol) | reaction energy (kcal/mol) | kind |
|---|---|---|---|
| CC(C)/C=C(\[O-])Cl | 6 ± 1 | +6 ± 1 | addition |
| CC(C)C#CO.[Cl-] | 36 ± 1 | +18 ± 1 | hydrogen shift, carried by another molecule |

Start: CC(=O)C/C=C/N(C)C.[OH-]

| product | barrier (kcal/mol) | reaction energy (kcal/mol) | kind |
|---|---|---|---|
| C=C([O-])C/C=C/N(C)C.O | 3 ± 1 | -15 ± 1 | hydrogen transfer between molecules |
| CC(=O)C/C=[C-]/N(C)C.O | 7 ± 1 | +6 ± 1 | hydrogen transfer between molecules |
| CC(=O)C[CH-]C(O)N(C)C | 18 ± 1 | +10 ± 1 | addition |
| CO.C[N-]/C=C/CC(C)=O | 40 ± 1 | -5 ± 1 | substitution at carbon |

Start: O=C=CC(F)(F)F.[NH4+]

| product | barrier (kcal/mol) | reaction energy (kcal/mol) | kind |
|---|---|---|---|
| F.N.[O+]#CC=C(F)F | 18 ± 1 | +17 ± 1 | loss of ammonia |
| [NH3+]/C(O)=C/C(F)(F)F | 58 ± 1 | +4 ± 1 | addition |